Calculated reaction path (gas phase, no zero-point energy; ±0.03 eV)

OC(=[OH+])CCCl → O=C([OH2+])CCCl

Start (Å)
C 0.677 0.394 0.038
C -0.644 0.652 -0.597
O -1.733 0.110 -0.234
O -0.680 1.498 -1.551
C 0.892 -1.035 0.516
Cl -0.329 -1.505 1.740
H 1.448 0.675 -0.677
H 0.744 1.089 0.881
H -1.582 -0.521 0.522
H -1.585 1.643 -1.882
H 1.861 -1.112 0.996
H 0.831 -1.757 -0.292

Saddle point (Å), 1.68 eV above the start
C 0.603 0.684 0.257
C -0.732 0.930 -0.414
O -1.638 1.527 0.087
O -0.776 0.325 -1.615
C 0.976 -0.767 0.269
Cl -0.328 -1.750 1.246
H 1.388 1.175 -0.329
H 0.589 1.117 1.252
H -1.385 -1.387 0.587
H -1.615 0.554 -2.042
H 1.855 -1.012 0.857
H 0.964 -1.263 -0.695

Product (Å), +0.93 eV from the start
C 0.579 0.659 0.405
C -0.664 1.065 -0.313
O -1.201 2.055 -0.560
O -1.421 -0.239 -0.886
C 1.136 -0.728 0.138
Cl 0.065 -2.010 0.789
H 1.317 1.415 0.127
H 0.364 0.797 1.466
H -1.281 -1.068 -0.352
H -2.354 -0.056 -1.088
H 2.084 -0.833 0.652
H 1.276 -0.931 -0.919

Bond lengths, start to saddle to product (Å; atoms in order): O3–H9 1.00, 2.97, 3.13; O4–H9 3.03, 2.85, 1.00


CCOC/N=C(/C)CN → C=NC(C)CN.CC=O (loss of acetaldehyde)

Start (Å)
C 1.754 -3.369 -0.928
C 1.269 -2.029 -0.433
O -0.141 -2.097 -0.297
C -0.682 -0.924 0.232
N -0.483 0.195 -0.671
C -0.763 1.376 -0.287
C -0.535 2.524 -1.221
C -1.287 1.747 1.087
N -0.186 2.321 1.866
H 1.497 -4.154 -0.220
H 1.294 -3.605 -1.886
H 2.836 -3.354 -1.057
H 1.715 -1.788 0.541
H 1.531 -1.231 -1.130
H -1.746 -1.122 0.364
H -0.228 -0.724 1.214
H 0.079 3.279 -0.730
H -0.050 2.177 -2.128
H -1.486 2.993 -1.478
H -2.045 2.522 0.968
H -1.768 0.889 1.563
H -0.525 2.653 2.760
H 0.508 1.612 2.061

Saddle point (Å), 2.03 eV above the start
C 1.427 -1.863 -1.064
C 0.715 -1.520 0.226
O -0.403 -2.128 0.467
C -1.919 -1.056 0.190
N -1.501 -0.169 -0.695
C -0.525 0.675 -0.277
C 0.075 1.533 -1.361
C -0.544 1.340 1.099
N 0.803 1.708 1.526
H 1.729 -2.909 -1.042
H 0.735 -1.724 -1.895
H 2.308 -1.239 -1.212
H 1.355 -1.335 1.099
H 0.421 -0.263 -0.026
H -2.587 -1.823 -0.178
H -1.994 -0.853 1.253
H 1.022 1.959 -1.040
H 0.204 0.949 -2.268
H -0.615 2.351 -1.579
H -1.122 2.259 0.977
H -1.072 0.719 1.822
H 0.759 2.380 2.280
H 1.289 0.899 1.890

Product (Å), +0.21 eV from the start
C 1.937 -1.996 -0.747
C 1.751 -2.284 0.708
O 0.678 -2.454 1.237
C -2.334 -0.954 -0.455
N -2.049 0.271 -0.630
C -0.750 0.713 -0.144
C 0.068 1.233 -1.313
C -0.976 1.797 0.905
N 0.292 2.131 1.552
H 2.601 -2.743 -1.185
H 0.982 -1.994 -1.265
H 2.424 -1.026 -0.861
H 2.675 -2.329 1.311
H -0.219 -0.118 0.341
H -3.294 -1.322 -0.801
H -1.655 -1.658 0.034
H 0.996 1.669 -0.950
H 0.297 0.432 -2.015
H -0.498 1.997 -1.845
H -1.364 2.688 0.411
H -1.744 1.449 1.603
H 0.199 2.983 2.088
H 0.544 1.404 2.209

Bond lengths, start to saddle to product (Å; atoms in order): C2–H14 1.09, 1.31, 2.95; O3–C4 1.40, 1.88, 3.77; C6–H14 3.57, 1.36, 1.10


CSN(C)/C(Br)=N/O → Br.CSN(C)C#[N+][O-] (loss of hydrogen bromide)

Start (Å)
C -1.403 0.198 1.833
S -0.889 1.433 0.620
N 0.381 0.700 -0.230
C 1.599 0.377 0.503
C 0.040 -0.146 -1.263
Br -0.320 -2.025 -0.812
N -0.038 0.250 -2.466
O -0.419 -0.624 -3.435
H -2.146 0.708 2.444
H -1.856 -0.671 1.364
H -0.573 -0.099 2.470
H 1.481 -0.513 1.128
H 2.402 0.204 -0.210
H 1.848 1.228 1.130
H -0.575 -1.489 -3.011

Saddle point (Å), 1.20 eV above the start
C -1.260 0.117 1.718
S -0.778 1.564 0.764
N 0.485 0.919 -0.194
C 1.822 0.770 0.388
C 0.148 0.210 -1.249
Br -1.374 -2.756 -0.962
N -0.165 -0.136 -2.324
O -0.622 -0.980 -3.145
H -2.113 0.439 2.313
H -1.560 -0.691 1.054
H -0.462 -0.201 2.384
H 1.803 0.075 1.226
H 2.498 0.398 -0.376
H 2.154 1.747 0.729
H -1.042 -1.942 -2.260

Product (Å), +1.14 eV from the start
C -1.197 0.226 1.578
S -0.701 1.698 0.671
N 0.584 1.113 -0.293
C 1.876 0.868 0.358
C 0.234 0.254 -1.265
Br -1.643 -3.137 -0.759
N -0.233 -0.347 -2.137
O -0.709 -1.091 -3.001
H -2.061 0.530 2.167
H -1.495 -0.567 0.894
H -0.413 -0.116 2.250
H 1.835 0.007 1.026
H 2.625 0.693 -0.409
H 2.134 1.758 0.923
H -1.306 -2.358 -1.935

Bond lengths, start to saddle to product (Å; atoms in order): C5–Br6 1.97, 3.35, 3.91; O8–H15 0.97, 1.37, 1.76; Br6–H15 2.28, 1.57, 1.45